Isomers by computed energy, kcal/mol (electronic energies, gas phase; best shapes found; ±0.7 kcal/mol)

C=CCCCCP(=O)(O)O < C=CCC1CCP1(O)(O)O < C=CCCCC=P(O)(O)O
0, 42, 45